Easiest reactions found, calculated (gas phase, no zero-point energy; reactants and products apart; closed-shell steps only)

Start: CC1C=CPC1.CC[SiH]1CS1
1. CC[Si@H]1SC[C@@H]2[C@@H](C)CP[C@@H]21; Ea = 41 ± 1 kcal/mol, reaction energy -47 ± 1 kcal/mol
2. CC[Si@H](SC)[C@]1(C)C=CPC1; Ea = 61 ± 1 kcal/mol, reaction energy -25 ± 1 kcal/mol
Start: S=C1NSC2=C(Cl)SCC12Br
1. Br.S=c1[nH]sc2c(Cl)scc12; Ea = 27 ± 2 kcal/mol, reaction energy -2 ± 1 kcal/mol
2. SC1=NSC2=C(Cl)SCC12Br; Ea = 35 ± 1 kcal/mol, reaction energy 1 ± 1 kcal/mol
3. N=C1S[S+]2CC1(Br)C([S-])=C2Cl; Ea = 46 ± 2 kcal/mol, reaction energy 27 ± 1 kcal/mol
4. N=C=S.[S-]C1=C(Br)C[S+]=C1Cl; Ea = 53 ± 2 kcal/mol, reaction energy 36 ± 1 kcal/mol
5. C=C(Br)C(=S)C(=S)Cl.N=C=S; Ea = 82 ± 2 kcal/mol, reaction energy 34 ± 1 kcal/mol
Start: COC1(C#N)CNC1
1. C=O.N=C=C1CNC1; Ea = 66 ± 1 kcal/mol, reaction energy 40 ± 1 kcal/mol
2. COC12CN(C1)C2=N; Ea = 100 ± 1 kcal/mol, reaction energy 37 ± 1 kcal/mol
Start: C=C=NC(CC)CN
1. C/C=C/CN.CC#N; Ea = 38 ± 1 kcal/mol, reaction energy -7 ± 1 kcal/mol
2. CC#N.CC/C=C\N; Ea = 44 ± 1 kcal/mol, reaction energy -11 ± 1 kcal/mol
3. C=C/N=C/CC.C=N; Ea = 55 ± 1 kcal/mol, reaction energy 15 ± 1 kcal/mol
4. C=C.C=C/N=C/CN; Ea = 56 ± 1 kcal/mol, reaction energy 21 ± 1 kcal/mol
5. C=C=NCCC.C=N; Ea = 106 ± 1 kcal/mol, reaction energy 24 ± 1 kcal/mol
Start: COC(C)(C#CCOO)N=O
1. C=O.CC(=C=CCOO)N=O; Ea = 49 ± 1 kcal/mol, reaction energy 8 ± 1 kcal/mol
2. COC1(C)C(=C=COO)N1O; Ea = 53 ± 1 kcal/mol, reaction energy 16 ± 1 kcal/mol
Start: CNC(C)(O)N=C=N
1. CNC(C)=O.N#CN; Ea = 15 ± 1 kcal/mol, reaction energy -9 ± 1 kcal/mol
2. CNC(C)=O.N=C=N; Ea = 24 ± 1 kcal/mol, reaction energy -6 ± 1 kcal/mol
3. C/C(O)=N\C#N.CN; Ea = 33 ± 1 kcal/mol, reaction energy 3 ± 1 kcal/mol
4. CN/C(C)=N/C(=N)O; Ea = 35 ± 1 kcal/mol, reaction energy -18 ± 1 kcal/mol
5. C/C(O)=N/C=N.C=N; Ea = 46 ± 1 kcal/mol, reaction energy 8 ± 1 kcal/mol